Computed reactions and barriers (electronic energies, gas phase; relative to separate molecules; products in contact)

CO[C:2]1=[CH:1]CC1.C[N+](=[CH2:3])[O-:4] → CO[C@:2]12CC[C@H:1]1[CH2:3]N(C)[O:4]2 ([3+2] cycloaddition): formed C1–C3, C2–O4; barrier 67 ± 3 kJ/mol, ΔE -157 ± 3 kJ/mol

CO[C:2]1=[CH:1]CC1.C[N+](=[CH2:3])[O-:4] → CO[C@:2]12CC[C@H:1]1[O:4]N(C)[CH2:3]2 ([3+2] cycloaddition): formed C1–O4, C2–C3; barrier 222 ± 9 kJ/mol, ΔE -138 ± 3 kJ/mol

C1C[CH:1]=C1[O:2][CH3:3].C[N+](=[CH2:4])[O-:5] → CN([CH2:4][CH:1]1CCC1=[O:2])[O:5][CH3:3] (two become one): broken O2–C3; formed C1–C4, C3–O5; barrier 273 ± 3 kJ/mol, ΔE -147 ± 3 kJ/mol

CO[C:1]1=CC[CH2:2]1.C[N+](=[CH2:3])[O-:4] → CO[C:1]1=CC[CH2:2][CH2:3]N(C)[O:4]1 (two become one): broken C1–C2; formed C1–O4, C2–C3; barrier 304 ± 9 kJ/mol, ΔE -166 ± 3 kJ/mol

C[N+](=[CH2:3])[O-:4].Cl[C:2]1=[CH:1]CC1 → CN1[CH2:3][C@@H:1]2CC[C@:2]2(Cl)[O:4]1 ([3+2] cycloaddition): formed C1–C3, C2–O4; barrier 55 ± 3 kJ/mol, ΔE -163 ± 3 kJ/mol

C[N+](=[CH2:3])[O-:4].Cl[C:2]1=[CH:1]CC1 → CN1[CH2:3][C@@:2]2(Cl)CC[C@H:1]2[O:4]1 ([3+2] cycloaddition): formed C1–O4, C2–C3; barrier 70 ± 3 kJ/mol, ΔE -161 ± 3 kJ/mol

C[N+](=[CH2:2])[O-:3].ClC1=C[CH2:1]C1 → CN([CH2:2][CH:1]1C=C(Cl)C1)[OH:3] (addition): broken C1–H4; formed C1–C2, H4–O3; barrier 186 ± 3 kJ/mol, ΔE -93 ± 3 kJ/mol

C[N+](=[CH2:3])[O-:4].Cl[C:1]1=CC[CH2:2]1 → CN1[CH2:3][C:1](Cl)=CC[CH2:2][O:4]1 (two become one): broken C1–C2; formed C1–C3, C2–O4; barrier 278 ± 3 kJ/mol, ΔE -160 ± 3 kJ/mol

[O+](=[O:3])[O-:4].c1csc([C:2]2=[CH:1]CC2)c1 → c1csc([C@:2]23CC[C@H:1]2[O:4]O[O:3]3)c1 ([3+2] cycloaddition): formed C1–O4, C2–O3; barrier 0 ± 4 kJ/mol, ΔE -243 ± 5 kJ/mol

C1=C([c:1]2scc[cH:2]2)CC1.[O+](=[O:3])[O-:4] → C1=C[C@@H:2]2[C@:1](C3=CCC3)(S1)[O:4]O[O:3]2 ([3+2] cycloaddition): formed C1–O4, C2–O3; barrier 33 ± 4 kJ/mol, ΔE -145 ± 5 kJ/mol

CN(C1=[CH:1]CC1)[CH3:2].[O+](=[O:3])[O-:4] → C/[N+](=C1\CC[CH:1]1[O:3]O[OH:4])[CH2-:2] (addition): broken C2–H5; formed C1–O3, H5–O4; barrier 22 ± 3 kJ/mol, ΔE -82 ± 3 kJ/mol

Cc1ccc([C:2]2=[CH:1]CC2)cc1.[O+](=[O:3])[O-:4] → Cc1ccc([C@@:2]23CC[C@@H:1]2[O:4]O[O:3]3)cc1 ([3+2] cycloaddition): formed C1–O4, C2–O3; barrier -3 ± 2 kJ/mol, ΔE -260 ± 2 kJ/mol

Cc1ccc(C2=CCC2)[cH:1]c1.[O+](=[O:2])[O-:3] → Cc1ccc(C2=CCC2)[c:1]([O:2]O[OH:3])c1 (addition): broken C1–H4; formed C1–O2, H4–O3; barrier 135 ± 9 kJ/mol, ΔE -189 ± 2 kJ/mol

CS[C:2]1=[CH:1]CC1.[O+](=[O:3])[O-:4] → CS[C@:2]12CC[C@H:1]1[O:4]O[O:3]2 ([3+2] cycloaddition): formed C1–O4, C2–O3; barrier -2 ± 3 kJ/mol, ΔE -265 ± 3 kJ/mol

CSC1=C[CH2:1]C1.O=[O+][O-:2] → C/[S+]=C1\C=[CH:1]C1.[O-]O[OH:2] (hydrogen transfer between molecules): broken C1–H3; formed H3–O2; barrier 81 ± 9 kJ/mol, ΔE 29 ± 9 kJ/mol

C1=C(S[CH3:1])CC1.O=[O+][O-:2] → C1=C([S+]=[CH2:1])CC1.[O-]O[OH:2] (hydrogen transfer between molecules): broken C1–H3; formed H3–O2; barrier 89 ± 9 kJ/mol, ΔE 51 ± 9 kJ/mol